[R]N(Br)C(=O)O (loss of carbon dioxide): calculated barriers against R (electronic energies, gas phase; products apart; lowest routes found; ±1.8 kJ/mol)

R = phenyl: O=C(O)N(Br)c1ccccc1 → BrNc1ccccc1.O=C=O

R,barrier relative to R = H / kJ/mol,reaction energy / kJ/mol
bromo,-28,-49
hydroxy,-24,-53
phenyl,-16,-26
methyl,-14,-12
dimethylphosphino,-8,-18
H,0,-19
formyl,+29,-19
(R = H: 172 kJ/mol)